[R]C=C=O with vinyl alcohol (addition): calculated barriers for 8 substituents R (electronic energies, gas phase; relative to separate molecules; lowest routes found)

R = trifluoromethoxy: C=CO.O=C=COC(F)(F)F → C=COC(=O)COC(F)(F)F

| R | barrier (kcal/mol) | reaction energy (kcal/mol) |
|---|---|---|
| methylthio | 37.8 ± 0.6 | -34.9 ± 0.6 |
| cyclopropyl | 38.2 ± 0.4 | -36.4 ± 0.4 |
| oxiranyl | 39.7 ± 0.4 | -36.4 ± 0.4 |
| H | 36.6 ± 0.2 | -36.4 ± 0.2 |
| trifluoromethoxy | 29.3 ± 0.8 | -47.5 ± 0.8 |
| ethynyl | 38.0 ± 0.3 | -33.1 ± 0.3 |
| difluoromethyl | 37.9 ± 0.7 | -37.1 ± 0.6 |
| 4-aminophenyl | 38.4 ± 0.9 | -34.2 ± 0.9 |